Computed reactions, easiest found (electronic energies, gas phase; products apart; closed-shell steps only)

{"reactant": "C=C[C@@H](OC(C)=O)[C@@H](C)O", "reactions_kj_mol": [{"product": "CC(=O)OC/C=C/C(C)O", "reaction_energy": 5, "barrier": 191, "error": 2, "type": "[3,3] sigmatropic shift"}, {"product": "C.C=CC(C=O)OC(C)=O", "reaction_energy": 62, "barrier": 399, "error": 2, "type": "loss of methane"}]}

{"reactant": "CCC1CSSC(=O)C1", "reactions_kj_mol": [{"product": "CCC(C=S)CC(O)=S", "reaction_energy": 91, "barrier": 265, "error": 3}, {"product": "CCC1C=C(O)SSC1", "reaction_energy": 65, "barrier": 292, "error": 3, "type": "[1,3] hydrogen shift"}, {"product": "CCC(C=S)CC(=O)S", "reaction_energy": 78, "barrier": 321, "error": 9}]}